[3,3] sigmatropic shift, calculated (electronic energies, gas phase; from a machine-learned potential, ±0.7 kcal/mol)

barrier, reaction energy in kcal/mol
- C=CC(N)(O)C(F)=C=CC → CC(C#CF)C/C=C(\N)O: 44, 11
- C=CCC(=O)C(=C)[SiH3] → C=CCCC([SiH3])=C=O: 35, -1
- C[C@@H](C=O)[C@H](C#CS)CS → C/C=C/OC(S)=C=CCS: 53, 18
- [NH2+]=CCCc1ccccc1 → C=C[NH2+]C1C=CC=CC1=C: 49, 42
- C#CCCC=[NH2+] → C=C=C[NH2+]C=C: 43, 18
- C=CCN(O)C(=S)C(=C)C → C=CCS/C(=N/O)C(=C)C: 39, 3